Computed reactions, easiest found (gas phase, electronic energies; relative to separate molecules; products apart, ions in contact; closed-shell steps only; from a machine-learned potential)

From CC#N.c1cc[nH]c1
  CC1=N[C@H]2C=C[C@@H]1N2   ΔE +1.06 ± 0.02 eV; barrier 1.72 ± 0.02 eV  ([4+2] cycloaddition)
  CC(=N)C1C=CN=C1   ΔE +0.53 ± 0.02 eV; barrier 2.11 ± 0.02 eV  (addition)
  C=C=NC1CC=CN1   ΔE +1.33 ± 0.02 eV; barrier 2.34 ± 0.02 eV  (addition)
  N#CCC1C=CCN1   ΔE +0.25 ± 0.02 eV; barrier 2.44 ± 0.02 eV  (addition)
  C=C=NC1C=CNC1   ΔE +1.46 ± 0.02 eV; barrier 2.44 ± 0.02 eV  (addition)
  CC(=N)n1cccc1   ΔE -0.35 ± 0.02 eV; barrier 2.71 ± 0.02 eV  (addition)
  C/C=N/C1C=CN=C1   ΔE +0.95 ± 0.02 eV; barrier 3.00 ± 0.02 eV  (addition)

From C#N.O=CO
  N=COC=O   ΔE -0.14 ± 0.02 eV; barrier 1.04 ± 0.02 eV  (addition)
  O=C/N=C\O   ΔE -0.33 ± 0.02 eV; barrier 2.64 ± 0.02 eV
  N#CC=O.O   ΔE +0.63 ± 0.02 eV; barrier 2.70 ± 0.02 eV
  C=NOC=O   ΔE +1.43 ± 0.02 eV; barrier 2.99 ± 0.02 eV  (addition)
  N=CC(=O)O   ΔE -0.46 ± 0.02 eV; barrier 4.05 ± 0.02 eV  (addition)

From CC=C=NC(NO)SC
  CCC#N.CS/C=N\O   ΔE -0.84 ± 0.03 eV; barrier 1.04 ± 0.03 eV
  C/C=C\[N-]C([NH+]=O)SC   ΔE +0.86 ± 0.09 eV; barrier 1.57 ± 0.03 eV  ([1,5] hydrogen shift)
  C/C=C/N=C/NO.C=S   ΔE +0.45 ± 0.03 eV; barrier 1.70 ± 0.03 eV
  CC=C=NC(O)NSC   ΔE -1.33 ± 0.03 eV; barrier 2.39 ± 0.03 eV
  CC#C/N=C/NO.CS   ΔE +0.94 ± 0.03 eV; barrier 2.47 ± 0.03 eV  (loss of methanethiol)
  CC=C=NC(=N)SC.O   ΔE -1.46 ± 0.03 eV; barrier 2.70 ± 0.03 eV  (loss of water)

From COC1(Cl)OC[BH-]2C[S+]21
  COC1(Cl)OCB(C)S1   ΔE -1.16 ± 0.03 eV; barrier 2.23 ± 0.03 eV
  CB1CS1.COC(=O)Cl   ΔE -0.62 ± 0.03 eV; barrier 2.37 ± 0.03 eV
  C=O.C[BH-]1COC(Cl)=[S+]1   ΔE +0.65 ± 0.03 eV; barrier 2.49 ± 0.03 eV  (loss of formaldehyde)
  CCl.O=C1OC[BH-]2C[S+]21   ΔE -0.27 ± 0.03 eV; barrier 2.67 ± 0.03 eV  (loss of chloromethane)
  C[S+]1C[BH-]1COC(=O)Cl   ΔE -0.67 ± 0.03 eV; barrier 3.25 ± 0.09 eV

From C=[N+](C)Cc1cccs1
  CN1CC2=[S+]C=CC2C1   ΔE +1.09 ± 0.03 eV; barrier 1.87 ± 0.03 eV  (ring closure (ring of 5))
  C#[N+]C.C=C1CC=CS1   ΔE +1.84 ± 0.03 eV; barrier 2.84 ± 0.03 eV
  C=NC[S+]1C=CCC1=C   ΔE +1.58 ± 0.03 eV; barrier 2.93 ± 0.03 eV
  C=NCc1ccc[s+]1C   ΔE +1.20 ± 0.03 eV; barrier 3.25 ± 0.03 eV  ([1,4] shift of a group)
  C=[N+]1CC2=CC(CS2)C1   ΔE +2.23 ± 0.03 eV; barrier 4.14 ± 0.03 eV

From BrC1=NPNNC1
  BrC1CNNP=N1   ΔE -0.38 ± 0.02 eV; barrier 1.98 ± 0.02 eV  ([1,3] hydrogen shift)
  BrC1=N[P-]N[NH2+]C1   ΔE +1.65 ± 0.02 eV; barrier 2.11 ± 0.02 eV  (hydrogen shift)
  Br.C1=CNNPN=1   ΔE +2.16 ± 0.02 eV; barrier 2.13 ± 0.02 eV  (loss of hydrogen bromide)
  BrC1=CN[NH2+]P[N-]1   ΔE +1.39 ± 0.02 eV; barrier 2.59 ± 0.02 eV  (hydrogen shift)
  Br.C1C2=NPNN12   ΔE +2.66 ± 0.02 eV; barrier 2.69 ± 0.02 eV  (loss of hydrogen bromide)
  C=C(Br)NPN=N   ΔE +0.90 ± 0.02 eV; barrier 2.83 ± 0.02 eV